Easiest computed reactions found for O=C1C=C(Br)C(=O)O1, by partner (gas phase, no zero-point energy; reactants and products apart; ±0.7 kcal/mol)

barrier and reaction energy in kcal/mol
methylamine → Br.CNC1=CC(=O)OC1=O   13.1   -18.5
formic acid → O=COC1(O)OC(=O)C=C1Br   14.9   -1.5
hydrazoic acid → O=C1OC(=O)[C@]2(Br)N=NN[C@H]12   19.6   -16.6
hydroxylamine → O=C(/C=C(/Br)C(=O)O)NO   20.2   -11.1
nitrone → CN(CBr)OC1=CC(=O)OC1=O   20.3   -22.8
hydrogen bromide → O=C1OC(O)(Br)C=C1Br   21.2   0.1
boron trifluoride → O=C1C=C(Br)C(F)(OB(F)F)O1   24.4   5.4
hydrogen chloride → O=C1OC(O)(Cl)C=C1Br   27.1   4.1
methanol → COC(=O)/C=C(/Br)C(=O)O   30.5   -14.3
ethanol → CCOC(=O)/C(Br)=C\C(=O)O   31.0   -14.9